Isomers, calculated energies in kcal/mol (electronic energies, gas phase; best shapes found; machine-learned potential)

C1=NC2=C(CC2)CO1  0
C1=C2COCN=C2C1  8 ± 1
C=NC1CC=C1C=O  8 ± 1
C=CC1=C=NCOC1  32 ± 1
C1=C2COCNC2=C1  48 ± 1
C1=C2[C@H]3C[C@]23NCO1  50 ± 1
C=NC12CC=C1CO2  56 ± 1

---

C#CC(C)(C)SC(=O)C(C)C  0
CC(C)=C=COC(=S)C(C)C  11 ± 1
C#CC(C)(C)SC(O)=C(C)C  18 ± 1

---

CC1=C(N)C(N)C(=O)C1  0
C[C@H]1CC(=O)[C@H](N)C1=N  3 ± 1
C[C@H]1C[C@]2(O)N[C@@H]2C1=N  22 ± 1
CC(=C=N)C/C(O)=C/N  36 ± 1

---

CC/C(=C/O)COC=O  0
CCC1(C=O)COCO1  9 ± 1
CCC1(COC=O)CO1  12 ± 1
CC/C(C=O)=C/OCO  15 ± 1
C/C=C(\C=O)COCO  15 ± 1
CCC(=C=O)COCO  18 ± 1

---

[SiH3]N1SCC/C1=C\C=S  0
C=C1C=CSCSN1[SiH3]  9 ± 1
CC(/C=C\SC=S)=N\[SiH3]  10 ± 1
CC1=[N+]([SiH2-])SCSC=C1  34 ± 1

---

CC(=S)C1CCCOP1Br  0
CC(=S)C1(Br)CCCOP1  26 ± 1
CC(=S)[C@H]1POCC[C@H]1Br  27 ± 1
C=C(S)C1(Br)CCCOP1  33 ± 1
C=CCC(Br)(PO)C(C)=S  39 ± 1
C=CCOP/C(Br)=C(/C)S  55 ± 1
C[C@H]([S-])[C@@]1(Br)CCC[O+]=P1  63 ± 2

---

ClCC1=CC(CCl)OC1  0
C=C(CCl)CC(Cl)C=O  1 ± 1
C=C1COC(C(Cl)Cl)C1  4 ± 1
C=C(CCl)CO/C=C\Cl  20 ± 1
C=C(CCl)CO[C]CCl  59 ± 1

---

OCC1CC(=S)CO1  0
C=C(S)CC(O)C=O  2 ± 1
C=C1COCC(O)S1  3 ± 1
C=C1COC(CO)S1  3 ± 1
CC(=S)CO/C=C/O  22 ± 1
C=C(S)CO/C=C/O  24 ± 1

---

C=C[C@]1(F)SC[C@]1(C)F  0
C=C(F)CS/C(F)=C/C  8 ± 1
C=C[C@@H](F)[C@@](C)(F)C=S  9 ± 1
C/C=C(/F)C(C)(F)C=S  9 ± 1

---

CC(S)=C=C1CCC[SiH]1C  0
C=C[SiH](C)/C(C)=C\C(C)=S  3 ± 1
C=C[SiH](C)C(C)=C=C(C)S  15 ± 1
CC#CC(C)(S)C/C=[SiH]\C  44 ± 1